Isomers, calculated energies in kJ/mol (electronic energies, gas phase; best shapes found)

isomer,energy
BN(N)/C(S)=C(\Cl)C=C,0
BN(N)C(=S)C1(Cl)CC1,2 ± 3
CC/C(Cl)=C1\S[BH2-][N+]1=N,7 ± 3
N=[N+]1[BH2-]SC1C1(Cl)CC1,48 ± 3

---

isomer,energy
O=CCCC(=O)[O-],0
O=C(O)C/C=C/[O-],48 ± 1
O=C([O-])C/C=C/O,57 ± 1
O=C/C=C\C([O-])O,174 ± 1
O=C(O)C/[C-]=C/O,245 ± 1

---

isomer,energy
NC(F)(Cl)/N=C/Cl,0
NC(F)(Cl)/N=C\Cl,16 ± 2
F/C(=N\CCl)NCl,114 ± 2
C=NC(F)(Cl)NCl,145 ± 2
FC1(Cl)NN1CCl,175 ± 2
F/C(Cl)=[NH+]/[N-]CCl,233 ± 2
F/C(Cl)=[NH+]\[N-]CCl,234 ± 2

---

isomer,energy
CC(=S)/C(S)=C(\N)CCCl,0
CC(=S)C(=S)C(N)CCCl,49 ± 3
C=C(S)C(=S)C(N)CCCl,53 ± 3
C/C(S)=C1\SC1(N)CCCl,57 ± 3
C=C1S[C@@]1(S)[C@@H](N)CCCl,96 ± 3

---

isomer,energy
CC(=O)NC#CS,0
C/C(O)=N\C#CS,33 ± 2
C=C(O)N=C=CS,62 ± 2
CC(O)=[N+]=C=C[S-],113 ± 2

---

isomer,energy
CCC#CC(Br)CC#N,0
C=C1N=C(CC)/C1=C/Br,49 ± 3
C#C/C(CC)=N\C(=C)Br,97 ± 3
C=C/N=C(\C#CBr)CC,109 ± 3
C=C=NC(=C=CBr)CC,128 ± 3
CCC1(C#CBr)N=C1C,172 ± 3
CC[C-]1[N+]#CC/C1=C/Br,229 ± 9